Hydrogen shift, calculated barrier and reaction energy (electronic energies, gas phase; closed-shell steps only; machine-learned potential, ±2 kJ/mol)

(barrier, reaction energy; kJ/mol)
C[C@@]1(O)BN[C@H]1O | CC1(O)[BH2-][NH+]=C1O | 235 | 41
C[C@@H]1P[C@H]2CN(C)N1CO2 | C[C-]1PC2C[NH+](C)N1CO2 | 260 | 254
NC1=CSCO1 | NC1C=[S+][CH-]O1 | 288 | 148
CPC1=C(C)CC=CO1 | CPC1=C(C)[CH-]C=C[OH+]1 | 291 | 268
CC1=COCC1C#N | CC1=C[OH+]C[C-]1C#N | 315 | 272
C=C(C)C[C@@H]1CO[C@H]1C | C=C(C)C[C-]1C[OH+]C1C | 366 | 352